[4+2] cycloaddition, calculated (electronic energies, gas phase; relative to separate molecules; closed-shell steps only; machine-learned potential, ±0.04 eV)

(barrier; eV)
C1=CC2=CN2C1.N#CC(=N)CN → N#C[C@@]1(CN)N[C@H]2C=C3[C@@H]1N3C2: 0.66
COP(=O)(O)O.c1ccoc1 → COP1(O)(O)OC2C=CC1O2: 2.29
C=CC=C.COP(=O)(O)O → COP1(O)(O)CC=CCO1: 2.42
C#CC(=N)C=O.N#CC=S → C#CC1(C=O)NN=C=CS1: 1.83
C=CC(=O)N=C.CC/C=C(/C)F → C=CC1=NC[C@@H](CC)[C@@](C)(F)O1: 0.85
C=C/C(Br)=N/O.C=C/C=C1/CN1 → O/N=C(\Br)[C@@H]1CC=C[C@]2(CN2)C1: 0.88
C=CC(=O)N=C.CC/C=C(/C)F → C=NC1=CC[C@@H](CC)[C@@](C)(F)O1: 1.21
C=NC(C)=O.CC1=CC(=N)O1 → CC1=NC[C@@H]2C(=N)O[C@]2(C)O1: 0.41
C=C(C)COP(=O)(O)O.C=CC=C → CC1(COP(=O)(O)O)CC=CCC1: 1.09
C=C/C=C/OC.O=P(O)(O)OCS → COC1C=CCP(O)(O)(OCS)O1: 1.83